Isomers by computed energy, kcal/mol (electronic energies, gas phase; best shapes found; machine-learned potential)

CC1=CO[SiH2]CC1  0.0
C/C=C1\CC[SiH2]O1  2.8 ± 0.5
C=C(C)CC[SiH]=O  18.8 ± 0.5
C=C=CO[SiH2]CC  36.7 ± 0.5
C/C(C=O)=C/C[SiH3]  37.4 ± 0.5
C/C(=C/O)CC=[SiH2]  68.1 ± 0.5

CC(=O)CCCC=O  0.0
C[C@@]12CC[C@@H](CO1)O2  2.2 ± 0.3
CC1(O)CC=CCO1  5.2 ± 0.3
CC1=CCC(O)CO1  7.4 ± 0.3
CC1=CCC(CO)O1  10.0 ± 0.3
C=C1CCC(CO)O1  11.5 ± 0.3
C=C1CCC(O)CO1  13.8 ± 0.3
C=C1OCC(CC)O1  14.9 ± 0.3

CC(=O)C(Br)SCC(C)C  0.0
C=C(Br)C(O)SCC(C)C  15.5 ± 0.7
CC(C)CS[C@@H]1O[C@@]1(C)Br  22.0 ± 0.7
CC(C)CS[C]C(C)(O)Br  48.2 ± 0.7

C[Si](C)(C)C1CC(=O)NC1=O  0.0
CC1CC(=O)NC(=O)[Si]1(C)C  13.7 ± 0.8
C[Si](C)(C)C1CC(O)=NC1=O  16.2 ± 0.8
C[Si](C)(C)C1CC(=O)N=C1O  16.8 ± 0.8
CC(C(=O)N=C=O)[Si](C)(C)C  19.1 ± 0.8
C[Si](C)(C)C1=C(O)NC(=O)C1  21.1 ± 0.8
C[Si](C)(C)CCC(=O)N=C=O  21.9 ± 0.8
C[Si](C)(C)OC(=N)CC=C=O  23.3 ± 0.8
C[Si](C)(C)C1C=C(O)NC1=O  23.6 ± 0.8
C[Si](C)(C)C(=C=O)CC(N)=O  25.9 ± 0.8
C[Si](C)(C)/C=C/C(=O)NC=O  32.0 ± 0.8
C[Si](C)(C)C(=C=O)CC(=N)O  37.0 ± 0.8